Easiest reactions found, calculated (gas phase, electronic energies; products apart; ±0.7 kcal/mol)

[N-]=[N+]=N[C@H]1C[C@@H](Cl)CO1
  ClC1CN=COC1.N#N   activation energy 35 kcal/mol   ΔE -54 kcal/mol  (loss of nitrogen)
  ClC1C=COC1.[N-]=[N+]=N   activation energy 43 kcal/mol   ΔE 19 kcal/mol
  N=N/N=C1/CC(Cl)CO1   activation energy 61 kcal/mol   ΔE 5 kcal/mol  ([1,4] hydrogen shift)
  [N-]=[N+]=NCC(Cl)CC=O   activation energy 77 kcal/mol   ΔE 2 kcal/mol

---

[N-]=[N+]=N[C@H]1C[C@H](CN)CO1
  N#N.NCC1CN=COC1   activation energy 36 kcal/mol   ΔE -54 kcal/mol  (loss of nitrogen)
  N=N/N=C1/CC(CN)CO1   activation energy 61 kcal/mol   ΔE 5 kcal/mol  ([1,4] hydrogen shift)
  [N-]=[N+]=NCC(CN)CC=O   activation energy 73 kcal/mol   ΔE 4 kcal/mol
  NC[C@H]1C[C@@H]2N=NN1CO2   activation energy 101 kcal/mol   ΔE 16 kcal/mol